Computed reactions, easiest found (electronic energies, gas phase; products apart, ions in contact; closed-shell steps only)

**CS(=O)c1cccc(F)c1**
- [CH2-][S+](O)c1cccc(F)c1: barrier 50.9 ± 0.7 kcal/mol   energy change 30.0 ± 0.7 kcal/mol
- C=S=O.Fc1ccccc1: barrier 92.7 ± 2.1 kcal/mol   energy change 15.4 ± 0.7 kcal/mol
- [CH2-][S+]1OC2C1=CC=CC2F: barrier 126.5 ± 0.7 kcal/mol   energy change 64.8 ± 0.7 kcal/mol

* * *

**N#CCc1cccc(C(F)(F)F)c1**
- FC(F)(F)c1cccc(C2C=N2)c1: barrier 78.2 ± 2.2 kcal/mol   energy change 40.8 ± 0.9 kcal/mol

* * *

**CS(=O)c1cccc(-c2cccs2)c1**
- CSC1=CC(c2cccs2)=CC1C=O: barrier 113.5 ± 1.2 kcal/mol   energy change 10.5 ± 1.0 kcal/mol

* * *

**CN(C)c1cccc(CN)c1**
- CN(C)C1=CC2(CC=C1)CN2: barrier 82.1 ± 0.8 kcal/mol   energy change 39.8 ± 0.8 kcal/mol

* * *

**CCc1cccc(C=O)c1**
- CCC1=CC(=C=O)C=CC1: barrier 98.1 ± 0.5 kcal/mol   energy change 31.7 ± 0.4 kcal/mol

* * *

**COCc1cccc(Br)c1**
- C=C1C=C(Br)C=CC1.C=O: barrier 64.8 ± 0.7 kcal/mol   energy change 39.4 ± 0.7 kcal/mol
- C.O=Cc1cccc(Br)c1: barrier 88.4 ± 2.1 kcal/mol   energy change -4.0 ± 0.7 kcal/mol
- C=[O+]Cc1ccccc1.[Br-]: barrier 94.4 ± 2.1 kcal/mol   energy change 65.1 ± 2.1 kcal/mol
- Cc1c(Br)cccc1CO: barrier 105.6 ± 0.7 kcal/mol   energy change -11.7 ± 0.7 kcal/mol
- COCC1=C=CC=C(Br)C1: barrier 107.9 ± 0.7 kcal/mol   energy change 75.1 ± 0.7 kcal/mol

* * *

**CSc1cccc(-c2ccc(N)cc2)c1**
- CSc1cccc(C2=CCC(=N)C=C2)c1: barrier 81.2 ± 1.1 kcal/mol   energy change 28.1 ± 1.1 kcal/mol

* * *

**CS(=O)c1cccc(N)c1**
- C=S(=O)=C1C=C(N)C=CC1: barrier 78.2 ± 2.1 kcal/mol   energy change 73.0 ± 0.7 kcal/mol
- CS(=O)C1=CC=CC(=N)C1: barrier 82.6 ± 0.7 kcal/mol   energy change 27.7 ± 0.7 kcal/mol

* * *

**C#CCc1cccc(C#N)c1**
- N#CC1=CC2=CC=CC2C=C1: barrier 68.4 ± 0.8 kcal/mol   energy change -4.0 ± 0.8 kcal/mol
- N#CC1=C[C@@H]2[C@H]3[C@@H]2[C@]24C[C@@]32[C@H]14: barrier 118.1 ± 2.1 kcal/mol   energy change 62.5 ± 0.8 kcal/mol
- N#C[C@@]12C=C[C@@H]3[C@]45C[C@@]34[C@@H]1[C@@H]25: barrier 120.5 ± 0.9 kcal/mol   energy change 65.0 ± 0.8 kcal/mol

* * *

**COC(=O)c1cccc([N+](=O)[O-])c1**
- COC(=O)c1cccc(ON=O)c1: barrier 64.8 ± 0.9 kcal/mol   energy change 1.3 ± 0.9 kcal/mol

* * *

**OCc1cccc(C2CCC2)c1**
- C=O.c1ccc(C2CCC2)cc1: barrier 90.1 ± 0.5 kcal/mol   energy change 19.4 ± 0.5 kcal/mol

* * *

**O=C(O)Cc1cccc(-c2ccccc2)c1**
- Cc1cccc(-c2ccccc2)c1.O=C=O: barrier 74.6 ± 0.7 kcal/mol   energy change -6.1 ± 0.6 kcal/mol